Calculated reaction energies (electronic energies, gas phase; products apart)

# CCPC(=N)CF

| product | reaction energy (kcal/mol) |
|---|---|
| CC/P=C(/N)CF | 0 ± 1 |
| C=C.NC(=P)CF | 25 ± 1 |
| CCP/C(N)=C\F | 5 ± 1 |
| C=C.N=C(P)CF | 30 ± 1 |
| CCP=C=N.CF | 24 ± 1 |
| C.C=PC(=N)CF | 22 ± 1 |

# NCC(=S)C(=O)SN

| product | reaction energy (kcal/mol) |
|---|---|
| N/C=C(/S)C(=O)SN | -14 ± 1 |
| NSC(=O)/C([S-])=C\[NH3+] | 18 ± 1 |
| C=N.NSC(O)=C=S | 52 ± 1 |
| NCC1SNSC1=O | -1 ± 1 |
| N=[S+]C(=O)C([S-])CN | 48 ± 2 |